Calculated reactions (electronic energies, gas phase; relative to separate molecules; closed-shell steps only)

From N#CN=C1C=C1.SC1OCNS1
  N=C(N=C1C=C1)N1COC(S)S1   barrier 49.1 ± 0.8 kcal/mol
  N#CNC1=C[C@H]1[C@@]1(S)OCNS1   barrier 57.9 ± 1.0 kcal/mol
  N#CNC1=C[C@H]1[C@H]1NS[C@H](S)O1   barrier 68.4 ± 0.9 kcal/mol
  N=C=NC1(C2(S)OCNS2)C=C1   barrier 69.4 ± 0.8 kcal/mol
From C#CCO.C/C(=C\Br)ON
  CC(C=C=CO)(CBr)ON   barrier 35.2 ± 0.7 kcal/mol
  C[C@H](ON)[C@H](Br)C=C=CO   barrier 40.4 ± 0.7 kcal/mol
  C#CCO[C@H](Br)[C@@H](C)ON   barrier 63.1 ± 0.7 kcal/mol
From C=C1CCN1OC(O)O
  C=C1CCN1OC=O.O   barrier 44.2 ± 0.6 kcal/mol
  C=C1CCN1O.O=CO   barrier 45.1 ± 0.6 kcal/mol
From C/C=N/C(CCC)/N=C(\C)Cl
  C=C(Cl)[N-]C(CCC)/[NH+]=C/C   barrier 42.3 ± 0.8 kcal/mol
  C/C=N/C=N/C(C)Cl.C=CC   barrier 57.3 ± 0.8 kcal/mol
  C/C=N/[C@H]1C[C@@H](C)[C@](C)(Cl)N1   barrier 97.2 ± 0.8 kcal/mol
From N/C=C(\CF)C(=S)Cl
  C=C(C=N)C(=S)Cl.F   barrier 30.5 ± 0.6 kcal/mol
  NC(Cl)C(=C=S)CF   barrier 33.7 ± 0.6 kcal/mol
  C=C(C(=S)Cl)C(N)F   barrier 53.5 ± 0.6 kcal/mol
From C/C=C(/N=C(C)C)C(C)SC
  CS[C@H](C)C1=NC(C)(C)[C@H]1C   barrier 36.5 ± 0.8 kcal/mol
  C=C(C)/N=C(\CC)C(C)SC   barrier 40.5 ± 0.8 kcal/mol
  C/C=C1/NC(C)(C)CSC1C   barrier 69.3 ± 0.8 kcal/mol
  C=CSC.CC=C=NC(C)C   barrier 70.4 ± 0.8 kcal/mol
From ClC1COC=N1.NN(O)/C=C/O
  NN(O)[C@H](C=O)N1COC[C@@H]1Cl   barrier 49.6 ± 0.8 kcal/mol
  NN(/C=C/O)O/C=N\C(Cl)CO   barrier 52.4 ± 0.8 kcal/mol
From C/C=C(\CC)NO
  CCC(CC)=NO   barrier 52.4 ± 0.5 kcal/mol
  CCC1(CC)NO1   barrier 64.9 ± 0.5 kcal/mol
  C.C=CC(=C)NO   barrier 82.1 ± 2.1 kcal/mol
  CC=C=N.CCO   barrier 89.8 ± 2.1 kcal/mol
From C=C(C)[C@]1(C)P[C@H]1O
  C=C(C)C(C)(P)C=O   barrier 44.5 ± 0.6 kcal/mol
  CC1(C)P2[C@@H](O)[C@@]21C   barrier 48.9 ± 2.1 kcal/mol
  C=C(C)/C(C)=C(/O)P   barrier 52.9 ± 2.1 kcal/mol
  C=C(C)C1(C)C=P1.O   barrier 59.3 ± 0.6 kcal/mol
From CC[C@H](C)[C@@](Cl)(CC)CO
  CC/C(C)=C(\CC)CO.Cl   barrier 46.5 ± 0.7 kcal/mol
  C/C=C(\CO)C(C)CC.Cl   barrier 46.8 ± 0.7 kcal/mol
  C=O.CC[C@H](C)[C@@H](Cl)CC   barrier 99.0 ± 0.7 kcal/mol
From C#CC(=S)[C@](S)(Br)[C@H](C)N
  C#C/C([S-])=C(\[SH+]Br)C(C)N   barrier 38.2 ± 0.7 kcal/mol
  Br.C#CC(=S)C(=S)C(C)N   barrier 39.7 ± 0.7 kcal/mol
  C=C=C(S)[C@@]1(Br)S[C@]1(C)N   barrier 49.5 ± 0.8 kcal/mol
  C=C1S[C@@](Br)([C@H](C)N)C1=S   barrier 49.8 ± 2.1 kcal/mol
  C=C=C=S.CC(N)C(=S)Br   barrier 50.4 ± 0.8 kcal/mol
  C#C[C@@H]1SN[C@@H](C)[C@@]1(S)Br   barrier 58.0 ± 0.7 kcal/mol
From C1#[N+]C2C[B-]3(CO2)CC13
  N#CC1C[B-]12CC=[O+]C2   barrier 7.2 ± 0.7 kcal/mol
  OC[B-]12CC=[N+]=C=C1C2   barrier 61.6 ± 0.6 kcal/mol
  O=C[B-]12CC=[N+]=CC1C2   barrier 69.4 ± 0.8 kcal/mol
  C1=CC[B-]2=CC(N=1)[OH+]C2   barrier 80.1 ± 0.6 kcal/mol